Calculated reactions (gas phase, electronic energies; relative to separate molecules; machine-learned potential)

# C1CNC1.CP(CS)SS
1. CP(CSCCCN)SS; barrier 48 ± 1 kcal/mol


# CCC(=O)COC(C)(C)Cl
1. C=C(C)OCC(=O)CC.Cl; barrier 36 ± 1 kcal/mol  (loss of hydrogen chloride)
2. CC/C(O)=C\OC(C)(C)Cl; barrier 69 ± 1 kcal/mol  ([1,3] hydrogen shift)
3. C/C=C(/O)COC(C)(C)Cl; barrier 71 ± 1 kcal/mol  ([1,3] hydrogen shift)
4. C/C=C(\O)COC(C)(C)Cl; barrier 75 ± 1 kcal/mol  ([1,3] hydrogen shift)
5. CCC(=O)CC(C)(Cl)OC; barrier 101 ± 1 kcal/mol


# C=[O+]CO
1. C=O.C=[OH+]; barrier 13 ± 1 kcal/mol  (dissociation)
2. C=[O+]C=O.[H][H]; barrier 94 ± 1 kcal/mol  (loss of hydrogen)
3. COC#[O+].[H][H]; barrier 95 ± 1 kcal/mol  (loss of hydrogen)
4. C=[OH+].[CH]O; barrier 97 ± 1 kcal/mol


# CC1C(=C=O)/C1=C\N
1. C/C=C(/C#C[O-])C=[NH2+]; barrier 22 ± 2 kcal/mol  (ring opening)
2. C[C@@H]1C2=C(O)[C@]21C=N; barrier 40 ± 1 kcal/mol
3. C[C@@H]1[C@@H]2C(=O)[C@]12C=N; barrier 40 ± 1 kcal/mol
4. C=C/C(C#CO)=C/N; barrier 49 ± 1 kcal/mol
5. C=C/C(C=C=O)=C/N; barrier 56 ± 1 kcal/mol
6. C[C@@H]1C2=CNC(=O)[C@@H]21; barrier 69 ± 1 kcal/mol
7. C[C@@H]1C2=CNC(=O)[C@H]21; barrier 69 ± 1 kcal/mol